Calculated reaction path (gas phase, electronic energies; machine-learned potential, ±0.019 eV)

F/C=C\C1CN1 → C=[NH+][CH-]/C=C\F (ring opening)

12
reactant, positions in Å
F 0.6 1.5 1.4
C 1.2 1.4 0.2
C 0.9 0.5 -0.7
C -0.2 -0.5 -0.6
C -0.7 -1.0 0.7
N -1.5 -0.1 -0.1
H 2.0 2.2 0.1
H 1.5 0.5 -1.6
H -0.2 -1.2 -1.4
H -0.4 -0.7 1.6
H -1.0 -2.1 0.7
H -2.2 -0.6 -0.6

12
transition state, 1.89 eV above the reactant
F 0.5 1.6 1.2
C 1.2 1.4 0.1
C 0.8 0.5 -0.8
C -0.3 -0.4 -0.9
C -0.8 -1.1 1.1
N -1.4 -0.3 0.0
H 2.1 2.0 0.1
H 1.5 0.4 -1.6
H -0.4 -1.0 -1.8
H -0.6 -0.6 2.0
H -0.3 -2.0 0.8
H -2.3 -0.5 -0.3

12
product, 0.60 eV relative to the reactant
F 1.2 1.3 1.1
C 1.7 0.7 -0.1
C 0.9 0.2 -1.0
C -0.5 -0.1 -1.0
C -1.0 -0.6 1.3
N -1.3 -0.4 0.1
H 2.7 0.8 -0.1
H 1.4 -0.1 -1.9
H -1.0 -0.2 -2.0
H -1.8 -0.8 2.0
H -0.0 -0.4 1.7
H -2.2 -0.5 -0.2

Changing bonds at start, saddle and product (Å; atoms numbered as listed): C4-C5 1.48, 2.13, 2.47